Calculated relative energies of isomers, kcal/mol (gas phase, electronic energies; best shapes found; ±0.7 kcal/mol)

O=C1C=C(c2ccncc2)OC([O-])(O)O1  0
O=C1C=C(c2ccncc2)C([O-])(OO)O1  60
O=C1OC([O-])=CC1(OO)c1ccncc1  64

---

O=C(Br)C(=O)C(O)CCF  0
O=C1[C@H](CCF)O[C@@]1(O)Br  15
O=C1[C@H](CCF)O[C@]1(O)Br  16

---

CC/C(=C/CF)OC  0
C=CC(CCF)OC  2
C=C(CCF)COC  3
COC1(CCF)CC1  8
C=[O+][C-](CC)CCF  46

---

CC1=C(NCCl)C(C)OC=C1  0
C[C@H]1C=CO[C@@H](C)/C1=N\CCl  6
C=C/C(=N\CCl)C(C)CC=O  10
C=C/C(=N\CCl)C(C)/C=C\O  17